Calculated start, saddle point and product (electronic energies, gas phase; ±0.5 kcal/mol)

CC1=C2CC2NO1 → C=C(C=N)C(C)=O

Reactant (Å):
C -0.18 -2.16 -0.10
C 0.24 -0.74 -0.00
C -0.12 0.25 0.84
C -0.95 1.47 0.65
C 0.54 1.49 0.31
N 1.12 1.12 -0.96
O 1.22 -0.37 -0.88
H -1.06 -2.32 0.52
H 0.62 -2.81 0.25
H -0.40 -2.42 -1.13
H -1.23 2.06 1.51
H -1.67 1.46 -0.15
H 1.19 2.05 0.97
H 0.43 1.22 -1.70

Transition state (Å), 8.3 kcal/mol above it:
C -0.19 -2.19 -0.24
C 0.30 -0.77 -0.23
C -0.10 0.13 0.72
C -0.88 1.35 0.72
C 0.64 1.49 0.42
N 1.17 1.41 -0.83
O 1.23 -0.49 -1.08
H -1.07 -2.30 0.39
H 0.60 -2.84 0.15
H -0.41 -2.50 -1.26
H -1.17 1.80 1.66
H -1.54 1.57 -0.12
H 1.30 1.82 1.21
H 0.43 1.36 -1.53

Product (Å), at -83.3 kcal/mol:
C -0.94 -1.60 -0.76
C 0.18 -0.59 -0.72
C 0.16 0.45 0.35
C -0.84 0.49 1.25
C 1.22 1.48 0.46
N 2.24 1.66 -0.28
O 1.07 -0.62 -1.55
H -1.90 -1.12 -0.88
H -0.96 -2.18 0.16
H -0.76 -2.27 -1.60
H -0.84 1.24 2.03
H -1.65 -0.22 1.24
H 1.08 2.17 1.29
H 2.26 0.96 -1.02

Bond lengths, start to saddle to product (Å; atoms in order): C4–C5 1.52, 1.55, 2.42; N6–O7 1.49, 1.91, 2.86